Lowest calculated barriers found (electronic energies, gas phase; products apart, ions in contact; closed-shell steps only; machine-learned potential, ±0.7 kcal/mol)

Start: C/C=C(/PC)N([SiH3])C(C)=O

| product | barrier (kcal/mol) | reaction energy (kcal/mol) |
|---|---|---|
| C/C=C(/[P-]C)[NH+]([SiH3])C(C)=O | 69 | 59 |
| C=C(O)N([SiH3])/C(=C\C)PC | 71 | 24 |
| C=C/C(=N/[SiH3])PC.CC=O | 74 | 43 |

Start: COC/[NH+]=C/c1cccs1

| product | barrier (kcal/mol) | reaction energy (kcal/mol) |
|---|---|---|
| C[OH+]C/N=C/c1cccs1 | 39 | 30 |
| C=O.C=[NH+]Cc1cccs1 | 43 | 17 |
| C/[NH+]=C/c1cccs1.C=O | 98 | 3 |

Start: CNCC1=CCC1OC

| product | barrier (kcal/mol) | reaction energy (kcal/mol) |
|---|---|---|
| C=C/C(=C/OC)CNC | 29 | -10 |
| C=O.CNCC1=CCC1 | 52 | 12 |
| CN/C=C\[C@H]1C[C@H]1OC | 98 | -2 |

Start: CC[C@]1(CCl)O[C@H](S)N1C

| product | barrier (kcal/mol) | reaction energy (kcal/mol) |
|---|---|---|
| CCC1(CCl)OC([S-])[NH+]1C | 31 | 14 |
| CCC(O)(CCl)N(C)C=S | 43 | -23 |

Start: CCC/C(F)=C(/C)SC

| product | barrier (kcal/mol) | reaction energy (kcal/mol) |
|---|---|---|
| C=C.C=C(F)C(C)SC | 62 | 30 |
| C.CC/C=C(\F)C(C)=S | 69 | 15 |

Start: C=C(N)C(C)C(C)=C=S

| product | barrier (kcal/mol) | reaction energy (kcal/mol) |
|---|---|---|
| CC1=C([S-])CC(=[NH2+])C1C | 17 | 5 |
| CC(=N)C(C)C(C)=C=S | 65 | -2 |